Easiest reactions found, calculated (electronic energies, gas phase; products apart; machine-learned potential, ±3 kJ/mol)

reaction, barrier, reaction energy (kJ/mol)
CCCC(C)(S)SC(=N)P>>CCCC(C)(S)SC(N)=P  175  -15
CCCC(C)(S)SC(=N)P>>CCCC(C)=S.N=C(P)S  183  75
CCCC(C)(S)SC(=N)P>>C=C(S)CCC.NC(P)=S  216  52
CCCC(C)(S)SC(=N)P>>CCCC(C)(S)S.N#CP  225  22
CCCC(C)(S)SC(=N)P>>CC(=S)SC(=N)P.CCC  323  70
C=C1C[C@H](C)N=C2C[C@@H]12>>[C-]#[N+]C(C)CC(=C)C=C  117  -63
C=C1C[C@H](C)N=C2C[C@@H]12>>C=C/N=C1/CC1C(=C)C  240  25
C=C1C[C@H](C)N=C2C[C@@H]12>>C/C=N\C1=CC1.C=C=C  345  250
CC1=C=NCC(C)=C(C)N1>>C=C(C)[C-](C)/[NH+]=C(/C)C#N  32  -37
CC1=C=NCC(C)=C(C)N1>>CC1=C=N[C@H]2[C@H](C)[C@@]2(C)N1  295  77